[R]C#C with phosphine (addition): computed barriers for 6 substituents R (electronic energies, gas phase; relative to separate molecules; lowest routes found; from a machine-learned potential)

R = fluoromethyl: C#CCF.P → C=C(P)CF

R,barrier / kJ/mol,reaction energy / kJ/mol
mercapto,186 ± 8,-171 ± 1
methylsulfinyl,188 ± 2,-198 ± 2
hydroxymethyl,194 ± 2,-167 ± 2
dihydroxyboryl,199 ± 9,-127 ± 2
fluoromethyl,205 ± 1,-168 ± 2
methoxymethyl,210 ± 2,-164 ± 2